Calculated barriers (electronic energies, gas phase; relative to separate molecules; machine-learned potential)

Reactant: C=CC(=O)CCOC.F
Product: C=CC(O)(F)CCOC
Barrier: 1.44 ± 0.03 eV

Reactant: C=CC(=O)CCOC.F
Product: COCC/C(O)=C\CF
Barrier: 2.30 ± 0.03 eV

Reactant: C=CC(=O)CCOC.F
Product: C=C.COCCC(=O)F
Barrier: 2.62 ± 0.03 eV

Reactant: C=CC(=O)CCOC.F
Product: C=CC(=O)F.CCOC
Barrier: 2.92 ± 0.03 eV


Reactant: C=CC(=O)CC=O.F
Product: O=CC/C(O)=C/CF
Barrier: 1.01 ± 0.03 eV

Reactant: C=CC(=O)CC=O.F
Product: C=CC(O)(F)CC=O
Barrier: 1.42 ± 0.02 eV

Reactant: C=CC(=O)CC=O.F
Product: C=CC(=O)CC(O)F
Barrier: 1.46 ± 0.02 eV

Reactant: C=CC(=O)CC=O.F
Product: O=CCC(=O)CCF
Barrier: 2.05 ± 0.02 eV

Reactant: C=CC(=O)CC=O.F
Product: CC(F)C(=O)CC=O
Barrier: 2.16 ± 0.02 eV


Reactant: C=CC(=O)CCC.OO
Product: CCC/C(O)=C/COO
Barrier: 0.98 ± 0.02 eV

Reactant: C=CC(=O)CCC.OO
Product: C=CC(O)(CCC)OO
Barrier: 1.41 ± 0.02 eV


Reactant: CC(=O)/C=C/C(N)=O.S
Product: CC(=O)/C=C/C(N)(O)S
Barrier: 1.31 ± 0.03 eV

Reactant: CC(=O)/C=C/C(N)=O.S
Product: CC(O)(S)/C=C/C(N)=O
Barrier: 1.55 ± 0.03 eV

Reactant: CC(=O)/C=C/C(N)=O.S
Product: CC(=O)/C=C/C(=O)S.N
Barrier: 1.60 ± 0.03 eV

Reactant: CC(=O)/C=C/C(N)=O.S
Product: C/C(O)=C\C(S)C(N)=O
Barrier: 1.99 ± 0.03 eV

Reactant: CC(=O)/C=C/C(N)=O.S
Product: CC(=O)CC(S)C(N)=O
Barrier: 2.08 ± 0.03 eV


Reactant: CC(=O)/C=C/C(=O)O.S
Product: C/C(O)=C/C(S)C(=O)O
Barrier: 0.99 ± 0.03 eV

Reactant: CC(=O)/C=C/C(=O)O.S
Product: CC(=O)C(S)C=C(O)O
Barrier: 1.16 ± 0.03 eV

Reactant: CC(=O)/C=C/C(=O)O.S
Product: CC(O)(S)/C=C/C(=O)O
Barrier: 1.55 ± 0.03 eV

Reactant: CC(=O)/C=C/C(=O)O.S
Product: CC(=O)C(S)CC(=O)O
Barrier: 2.11 ± 0.03 eV

Reactant: CC(=O)/C=C/C(=O)O.S
Product: C=CC(=O)O.CC(=O)S
Barrier: 2.75 ± 0.03 eV


Reactant: C/C=C/C(C)=O.S
Product: C/C(O)=C/C(C)S
Barrier: 0.88 ± 0.02 eV

Reactant: C/C=C/C(C)=O.S
Product: C/C=C/C(C)(O)S
Barrier: 1.51 ± 0.02 eV

Reactant: C/C=C/C(C)=O.S
Product: CC(=O)CC(C)S
Barrier: 2.06 ± 0.02 eV

Reactant: C/C=C/C(C)=O.S
Product: CCC(S)C(C)=O
Barrier: 2.14 ± 0.02 eV


Reactant: CC(=O)/C=C\CC#N.S
Product: C/C(O)=C/C(S)CC#N
Barrier: 1.00 ± 0.03 eV

Reactant: CC(=O)/C=C\CC#N.S
Product: CC(O)(S)/C=C\CC#N
Barrier: 1.59 ± 0.03 eV

Reactant: CC(=O)/C=C\CC#N.S
Product: CC(=O)/C=C\CC(=N)S
Barrier: 2.15 ± 0.03 eV


Reactant: C=CC(=O)Cc1ccccc1.S
Product: CC(S)C(=O)Cc1ccccc1
Barrier: 2.03 ± 0.09 eV

Reactant: C=CC(=O)Cc1ccccc1.S
Product: O=C(CCS)Cc1ccccc1
Barrier: 2.06 ± 0.04 eV

Reactant: C=CC(=O)Cc1ccccc1.S
Product: C=CC(=O)CC1=CC=CC(S)C1
Barrier: 2.48 ± 0.04 eV

Reactant: C=CC(=O)Cc1ccccc1.S
Product: C=CC(=O)CC1(S)C=CC=CC1
Barrier: 2.48 ± 0.04 eV


Reactant: C=CC(=O)CC(=O)O.S
Product: O=C(O)C/C(O)=C/CS
Barrier: 0.99 ± 0.03 eV

Reactant: C=CC(=O)CC(=O)O.S
Product: C=CC(O)(S)CC(=O)O
Barrier: 1.67 ± 0.03 eV

Reactant: C=CC(=O)CC(=O)O.S
Product: C=CC(=O)CC(=O)S.O
Barrier: 2.02 ± 0.03 eV

Reactant: C=CC(=O)CC(=O)O.S
Product: CC(S)C(=O)CC(=O)O
Barrier: 2.02 ± 0.03 eV

Reactant: C=CC(=O)CC(=O)O.S
Product: O=C(O)CC(=O)CCS
Barrier: 2.18 ± 0.03 eV


Reactant: C=CC(=O)CCc1ccccc1.S
Product: O/C(=C\CS)CCc1ccccc1
Barrier: 0.93 ± 0.04 eV


Reactant: C=CC(=O)CC(C)C.S
Product: CC(C)C/C(O)=C/CS
Barrier: 0.97 ± 0.03 eV

Reactant: C=CC(=O)CC(C)C.S
Product: C=CC(O)(S)CC(C)C
Barrier: 1.64 ± 0.03 eV

Reactant: C=CC(=O)CC(C)C.S
Product: CC(C)CC(=O)CCS
Barrier: 2.10 ± 0.03 eV


Reactant: CC(=O)/C=C/c1ccc(C(F)(F)F)cc1.S
Product: CC(=O)C(S)Cc1ccc(C(F)(F)F)cc1
Barrier: 2.23 ± 0.05 eV

Reactant: CC(=O)/C=C/c1ccc(C(F)(F)F)cc1.S
Product: CC(=O)C(S)/C=C1\C=CC(C(F)(F)F)=CC1
Barrier: 2.70 ± 0.10 eV